Easiest reactions found, calculated (gas phase, no zero-point energy; products apart)

reaction, barrier, reaction energy (kcal/mol)
CC1=CNNC1F>>Cc1cn[nH]c1.F,22.7 ± 0.5,-18.8 ± 0.5
CC1=CNNC1F>>C[C@@]1(C=N)N[C@@H]1F,56.4 ± 2.1,4.7 ± 0.5
CC1=CNNC1F>>CC(F)(C=N)C=N,56.7 ± 0.5,-8.5 ± 0.5
CC1=CNNC1F>>CC(C=N)C(=N)F,57.4 ± 2.1,-16.6 ± 0.5
CC1=CNNC1F>>C[C@@H]1C=[NH+][N-][C@H]1F,58.9 ± 0.5,14.3 ± 0.5